Computed reactions and their energies (electronic energies, gas phase; products apart; closed-shell steps only)

Start: CCON(C)SSC
  C=NSSC.CCO   reaction energy -14 ± 1 kcal/mol  (loss of ethanol)
  C=C.CSSN(C)O   reaction energy 21 ± 1 kcal/mol  (loss of ethylene)

---

Start: CC(=O)[C@H](O)O[C@H](C)O
  C[C@H]1O[C@@H](O)[C@@](C)(O)O1   reaction energy -4 ± 1 kcal/mol
  CC(=O)C(O)O.CC=O   reaction energy 14 ± 1 kcal/mol  (loss of acetaldehyde)
  C[C@H](O)O[C@H]1O[C@@]1(C)O   reaction energy 18 ± 1 kcal/mol
  CC(=O)C=O.CC(O)O   reaction energy 17 ± 1 kcal/mol
  C=COC(O)C(C)=O.O   reaction energy 22 ± 1 kcal/mol  (loss of water)
  C[C@]1(O)C[C@H](O)O[C@H]1O   reaction energy -5 ± 1 kcal/mol
  C.CC(=O)C(O)OC=O   reaction energy 5 ± 1 kcal/mol  (loss of methane)

---

Start: N/N=C1\CNSC1
  C=C(CN[S-])N=[NH2+]   reaction energy 38 ± 2 kcal/mol  (ring opening)
  C=C(C[NH2+][S-])N=N   reaction energy 31 ± 1 kcal/mol
  NC/C(C=S)=N\N   reaction energy -3 ± 1 kcal/mol
  N[N-]C1CN=[S+]C1   reaction energy 41 ± 2 kcal/mol  (hydrogen shift)
  NNC1=CSNC1   reaction energy 9 ± 1 kcal/mol  ([1,3] hydrogen shift)

---

Start: C=NC(O)CC(C)C
  C=N.CC(C)CC=O   reaction energy 14 ± 1 kcal/mol
  C/N=C\O.C=C(C)C   reaction energy 15 ± 1 kcal/mol
  C=N/C=C/C(C)C.O   reaction energy 13 ± 1 kcal/mol  (loss of water)
  C=NC=O.CC(C)C   reaction energy 11 ± 1 kcal/mol

---

Start: C=CN(C)/C(F)=C/C=O
  CN1[C@H]2COC=C[C@@]21F   reaction energy 55 ± 1 kcal/mol
  C=C1N(C)C1(F)/C=C\O   reaction energy 32 ± 1 kcal/mol
  CN1CCOC=C=C1F   reaction energy 31 ± 1 kcal/mol

---

Start: C=C(S)C(C)=C=CC
  C/C=C1/CC(S)=C1C   reaction energy -7 ± 1 kcal/mol  (ring closure (ring of 4))
  CC=C=C(C)C(C)=S   reaction energy -6 ± 1 kcal/mol  ([1,3] hydrogen shift)
  C=CC1=C(C)C1(C)S   reaction energy 14 ± 1 kcal/mol

---

Start: C=CCC(C)=C=C(O)OPC
  C=CC/C(C)=C\[C-](O)/[O+]=P\C   reaction energy 4 ± 2 kcal/mol  ([1,4] hydrogen shift)
  C=CC/C(C)=C\C(=O)O.C=P   reaction energy -10 ± 1 kcal/mol
  C=CC/C(C)=C\C(=O)OPC   reaction energy -43 ± 1 kcal/mol  ([1,3] hydrogen shift)
  CPOC(=O)C1=C(C)CCC1   reaction energy -63 ± 1 kcal/mol
  C=C1CCC/C1=C(/O)OPC   reaction energy -35 ± 1 kcal/mol

---

Start: C=C(C(=O)Cl)C1=CC1C
  C=CC=C=C(C)C(=O)Cl   reaction energy -21 ± 1 kcal/mol
  CC1=CC/1=C(/C)C(=O)Cl   reaction energy -9 ± 1 kcal/mol  ([1,5] hydrogen shift)
  C=CC(=C)C(=C)C(=O)Cl   reaction energy -29 ± 1 kcal/mol
  CC1=CC/1=C(\C)C(=O)Cl   reaction energy -10 ± 1 kcal/mol  ([1,5] hydrogen shift)
  CCC(C(=O)Cl)=C1C=C1   reaction energy -2 ± 1 kcal/mol  ([1,5] shift of a group)